[R]CS(=O)[O-] ([1,3] hydrogen shift): calculated barriers against R (electronic energies, gas phase; lowest routes found; ±0.5 kcal/mol)

R = propynyl: CC#CCS(=O)[O-] → C[C-]=C=CS(=O)O

R,barrier / kcal/mol,reaction energy / kcal/mol
formyl,36,15
cyano,37,23
methoxycarbonyl,38,15
ethynyl,39,26
4-cyanophenyl,40,21
methylsulfonyl,40,19
4-pyridyl,40,22
propynyl,40,28
carbamoyl,40,25
dimethylphosphino,40,27
methylsulfinyl,41,24
acetyl,41,20
2-thienyl,41,27
vinyl,42,27
4-methylphenyl,42,27
methylthio,42,31
4-fluorophenyl,42,28
4-methoxyphenyl,43,29
isopropenyl,43,29
chloro,43,34
mercapto,44,32
fluoromethyl,45,29
H,45,35
cyclopropyl,45,36
cyclobutyl,46,35
phenoxy,46,38
isopropyl,47,37
ethyl,48,37
aminomethyl,48,37
benzyl,48,35
methoxy,48,41
2-hydroxyethyl,49,37
propargyl,49,39